Computed barriers for different R in [R]CN with methylenetrimethylphosphorane (gas phase, no zero-point energy; relative to separate molecules; closed-shell steps only; lowest routes found; machine-learned potential, ±3 kJ/mol)

R = cyano: C=P(C)(C)C.N#CCN → CP(C)(C)(N)CCC#N

| R | barrier relative to R = H (kJ/mol) | reaction energy (kJ/mol) |
|---|---|---|
| formyl | -1 | -65 |
| H | 0 | -63 |
| cyano | +3 | -64 |
| chloromethyl | +7 | -71 |
| methoxymethyl | +9 | -65 |
| isopropyl | +12 | -74 |
| aminomethyl | +15 | -48 |
| 2-oxopropyl | +21 | -50 |
(R = H: 328 kJ/mol)